Lowest calculated barriers found (gas phase, electronic energies; reactants and products apart; closed-shell steps only; machine-learned potential)

**C=C(C)P(C)F**
* C=PC(=C)C.F, barrier 269 ± 2 kJ/mol; reaction energy 166 ± 2 kJ/mol
* C=C1C[PH]1(C)F, barrier 269 ± 2 kJ/mol; reaction energy 187 ± 2 kJ/mol
* CC1=C[PH]1(C)F, barrier 285 ± 2 kJ/mol; reaction energy 163 ± 2 kJ/mol
* C/P=C(\C)CF, barrier 314 ± 2 kJ/mol; reaction energy 118 ± 2 kJ/mol
**C=C=C1NC1(C)F**
* C=C=[C-]/[NH+]=C(\C)F, barrier 157 ± 2 kJ/mol; reaction energy 90 ± 2 kJ/mol
* C=C=C1N=C1C.F, barrier 231 ± 2 kJ/mol; reaction energy 72 ± 2 kJ/mol
* C=C=C(F)C(C)=N, barrier 240 ± 9 kJ/mol; reaction energy -101 ± 2 kJ/mol
* C=C=C1NC1=C.F, barrier 276 ± 2 kJ/mol; reaction energy 107 ± 2 kJ/mol
**O=C1CC(=C=C=CS)O1**
* C=C=C=C=CS.O=C=O, barrier 185 ± 3 kJ/mol; reaction energy -32 ± 3 kJ/mol
* C=C=O.O=C=C=C=CS, barrier 196 ± 3 kJ/mol; reaction energy 106 ± 3 kJ/mol
* O=C1CC(=C=CC=S)O1, barrier 208 ± 3 kJ/mol; reaction energy -39 ± 3 kJ/mol
* O=C1C/C(=C\C2=CS2)O1, barrier 221 ± 9 kJ/mol; reaction energy 6 ± 3 kJ/mol
**C1=NC23CC2=C13.CCB(C)C=O**
* CCB(C=O)CC1C=NC2=C1C2, barrier 35 ± 4 kJ/mol; reaction energy -270 ± 4 kJ/mol